Easiest reactions found, calculated (gas phase, no zero-point energy; products apart, ions in contact; closed-shell steps only; machine-learned potential)

reaction, barrier, reaction energy (kJ/mol)
COC1CCCC(=N)N1[SiH3]>>CO[SiH3].N=C1CCCC=N1,166 ± 3,+51 ± 3
COC1CCCC(=N)N1[SiH3]>>CO/C=C\CC/C(N)=N/[SiH3],313 ± 3,+83 ± 3
COC1CCCC(=N)N1[SiH3]>>CO/C=C\CCC(=N)N[SiH3],338 ± 3,+65 ± 3
COC1CCCC(=N)N1[SiH3]>>COC1=NC(N[SiH3])CCC1,361 ± 3,-3 ± 3
COC1CCCC(=N)N1[SiH3]>>COC1CCCC(=N)[SiH2]N1,449 ± 3,+25 ± 3
COC1CCCC(=N)N1[SiH3]>>CCCC(OC)N([SiH3])C#N,450 ± 3,+66 ± 3
CN1CC1(C)N=C=O>>CC1=NC(=O)N(C)C1,138 ± 2,-138 ± 2
CN1CC1(C)N=C=O>>C=NC/C(C)=N\C=O,166 ± 2,+10 ± 2
CN1CC1(C)N=C=O>>C/N=C\C(C)=N/C=O,240 ± 9,+18 ± 2
CN1CC1(C)N=C=O>>C/N=C/C(C)=N\C=O,247 ± 3,-10 ± 2
CN1CC1(C)N=C=O>>C/N=C(\C)COC#N,264 ± 3,+50 ± 2
CN1CC1(C)N=C=O>>C=C(CNC)N=C=O,274 ± 2,-35 ± 2
CN1CC1(C)N=C=O>>CC1=C[NH+]1C.N#C[O-],334 ± 2,+227 ± 2
CN1CC1(C)N=C=O>>CC(=O)/N=C1\CN1C,359 ± 2,+70 ± 2
COCOC1=CC(=[NH2+])C(=O)O1>>COCOC1=CC(=N)C(O)=[O+]1,167 ± 3,+146 ± 3
COCOC1=CC(=[NH2+])C(=O)O1>>C=O.COC1=CC(=[NH2+])C(=O)O1,252 ± 3,+23 ± 3
COCOC1=CC(=[NH2+])C(=O)O1>>C=O.COC(=O)C(=[NH2+])C=C=O,275 ± 3,+35 ± 3
C[C@](O)(NCl)[C@H]1C=C[C@@H]1S>>CC(O)(/C=C/C=C/S)NCl,120 ± 3,-42 ± 3
C[C@](O)(NCl)[C@H]1C=C[C@@H]1S>>CC(=O)[C@H]1C=C[C@@H]1S.NCl,184 ± 3,+51 ± 3
C[C@](O)(NCl)[C@H]1C=C[C@@H]1S>>C/C(O)=N\Cl.SC1C=CC1,214 ± 3,+39 ± 3
C[C@](O)(NCl)[C@H]1C=C[C@@H]1S>>C/C(=N\Cl)[C@H]1C=C[C@@H]1S.O,224 ± 3,+24 ± 3
C[C@](O)(NCl)[C@H]1C=C[C@@H]1S>>C[C@](O)(NCl)[C@H]1C[C@@H]2S[C@H]12,239 ± 3,-21 ± 3
C[C@](O)(NCl)[C@H]1C=C[C@@H]1S>>C[C@@]1(O)[C@@H]2[C@@H](S)C[C@@H]2N1Cl,245 ± 3,+4 ± 3
C[C@](O)(NCl)[C@H]1C=C[C@@H]1S>>C=C(O)NCl.SC1C=CC1,280 ± 3,+115 ± 3
C[C@](O)(NCl)[C@H]1C=C[C@@H]1S>>CC(O)(NCl)C1=CC=C1.S,313 ± 3,+229 ± 3
[O-]C1=NC[NH+]=C1SCF>>C=NC(=O)C(=N)SCF,63 ± 3,-6 ± 3
[O-]C1=NC[NH+]=C1SCF>>FCOC1=NCNC1=S,171 ± 3,-87 ± 3
[O-]C1=NC[NH+]=C1SCF>>O=C1NCN=C1SCF,305 ± 3,-119 ± 3
NBCCO[C@H]([SiH3])[C@@H](N)F>>C=CBN.N[C@@H](F)[C@H](O)[SiH3],262 ± 3,+50 ± 3
NBCCO[C@H]([SiH3])[C@@H](N)F>>NBCCO.NC(F)C=[SiH2],288 ± 3,+128 ± 3
NBCCO[C@H]([SiH3])[C@@H](N)F>>N/C(F)=C\[SiH3].NBCCO,322 ± 3,+37 ± 3
NBCCO[C@H]([SiH3])[C@@H](N)F>>NB1CCO1.NC(F)C[SiH3],358 ± 3,-83 ± 3
NBCCO[C@H]([SiH3])[C@@H](N)F>>N=CF.NBCCOC[SiH3],418 ± 3,+93 ± 3
C#C[C@]1(C)C[C@H](N)OCO1>>C=C=C(C)CC(N)OC=O,214 ± 3,-71 ± 3
C#C[C@]1(C)C[C@H](N)OCO1>>C#CC(C)(CC=N)OCO,230 ± 3,+42 ± 3
C=C(C)C(C=O)OO>>C=C(C)C=O.O.[C-]#[O+],166 ± 1,-251 ± 1
C=C(C)C(C=O)OO>>CC(C=O)(C=O)CO,182 ± 8,-279 ± 1
C=C(C)C(C=O)OO>>CC1(C)OOC1C=O,271 ± 1,+9 ± 1
C=C(C)C(C=O)OO>>C[C@H]1COO[C@H]1C=O,312 ± 1,-44 ± 1